Loss of water, calculated reaction energy and barrier (electronic energies, gas phase; products apart; closed-shell steps only; ±2 kJ/mol)

reaction energy, barrier in kJ/mol
C[C@H](CN)[C@@](C)(F)CO | C[C@@H]1CNC[C@]1(C)F.O | 12 | 354
C[C@@]1(N)[C@@H](Br)[C@]1(C)O | CC(=N)/C(C)=C/Br.O | -4 | 195
CC[C@H](N)[C@H](O)Cl | CC/C(N)=C/Cl.O | 54 | 355
OCCCCCBr | C=CCCCBr.O | 47 | 299
N=C(O)CCSN(N)CS | N=C=CCSN(N)CS.O | 152 | 357
CC[C@H](O)[C@@](C)(O)Cl | C=C(Cl)C(O)CC.O | 97 | 337